Calculated reaction energies (electronic energies, gas phase; products apart; closed-shell steps only; machine-learned potential, ±3 kJ/mol)

CCCC(=O)P1CCC1
1. C=CC/P=C(\O)CCC; ΔE 50 kJ/mol
2. CCCC1=PCCCO1; ΔE -3 kJ/mol
3. CC/C=C(/O)P1CCC1; ΔE 47 kJ/mol
4. C1=PCC1.CCCC=O; ΔE 126 kJ/mol
5. CC/C=P\C(=O)CCC; ΔE 30 kJ/mol

* * *

CC(C)CCCCF
1. C=CCCC(C)C.F; ΔE 54 kJ/mol